Calculated reactions, lowest barriers found (gas phase, electronic energies; reactants and products apart; closed-shell steps only; from a machine-learned potential, ±0.6 kcal/mol)

**FCSN1CCCC1**

| product | barrier (kcal/mol) | reaction energy (kcal/mol) |
|---|---|---|
| C1CCNC1.FC=S | 52.6 | 11.5 |
| C1CN2CC1CS2.F | 83.7 | -4.6 |

---

**C=CC1(C)CN1.C[Si]1(F)C=N1**

| product | barrier (kcal/mol) | reaction energy (kcal/mol) |
|---|---|---|
| C=N[Si@](C)(F)C(=C)[C@@]1(C)CN1 | 59.1 | -49.2 |